Lowest calculated barriers found (gas phase, no zero-point energy; relative to separate molecules; from a machine-learned potential)

reaction, barrier, reaction energy (kcal/mol)
C=C1C[Si]1(F)P.CCC(C)NS -> CC[C@H](C)NS[C@]1(C)C[Si@@]1(F)P | 28.0 ± 0.9 | -34.6 ± 0.8
CC1C=CSCC1=S -> C=C1S[C@H](C=S)[C@@H]1C | 50.0 ± 0.6 | 18.9 ± 0.6
CC1C=CSCC1=S -> CC1=C(S)CSC=C1 | 56.3 ± 0.6 | -1.8 ± 0.6
CC1C=CSCC1=S -> C=C1SSC=CC1C | 56.6 ± 2.1 | 2.2 ± 0.6
CC1C=CSCC1=S -> CC(=S)/C(C)=C\C=S | 87.9 ± 2.1 | 13.9 ± 0.6
CC1C=CSCC1=S -> C=CC(C)C(=S)C=S | 98.6 ± 0.6 | 20.7 ± 0.6